Calculated reactions, lowest barriers found (gas phase, no zero-point energy; products apart; closed-shell steps only; ±0.03 eV)

{"reactant": "C=C(C#CCC(O)ON)CN", "reactions_ev": [{"product": "C=C(C#C/C=C/ON)CN.O", "barrier": 2.87, "reaction_energy": 0.79, "type": "loss of water"}, {"product": "C=C1CN/C1=C/CC(O)ON", "barrier": 3.7, "reaction_energy": -0.14}, {"product": "C=C(C#CC)CN.NOC=O", "barrier": 4.02, "reaction_energy": 0.16}]}